Lowest calculated barriers found (gas phase, no zero-point energy; reactants and products apart; from a machine-learned potential, ±3 kJ/mol)

CBC.COC(=O)CC(N)=O

| product | barrier (kJ/mol) | reaction energy (kJ/mol) | kind |
|---|---|---|---|
| COC(CC(N)=O)OB(C)C | 30 | -156 | addition |
| COB(C)C.NC(=O)CC=O | 58 | -100 |  |

C1=CCC=C1.CC(=O)OCCC(=O)O

| product | barrier (kJ/mol) | reaction energy (kJ/mol) | kind |
|---|---|---|---|
| CC(=O)OC[C@@H](C(=O)O)[C@H]1C=CCC1 | 215 | -79 | addition |

CCO.COC(=O)CCN

| product | barrier (kJ/mol) | reaction energy (kJ/mol) | kind |
|---|---|---|---|
| CCOC(=O)CCN.CO | 191 | 1 |  |
| CCOC.NCCC(=O)O | 290 | -4 |  |
| CO[C@@](O)(CCN)[C@H](C)O | 363 | -7 | addition |

CN.COC(=O)CCCO

| product | barrier (kJ/mol) | reaction energy (kJ/mol) | kind |
|---|---|---|---|
| CNC(O)(CCCO)OC | 170 | 13 | addition |
| CCCO.COC(=O)CN | 416 | 0 |  |